Calculated barriers for different R in [R]C1=CC1 with silane (gas phase, no zero-point energy; relative to separate molecules; closed-shell steps only; lowest routes found)

R = dimethylphosphino: CP(C)C1=CC1.[SiH4] → CP(C)C1=C([SiH3])C1.[H][H]

barrier, kcal/mol
NC1=CC1.[SiH4] → NC1=C([SiH3])C1.[H][H]: 61.9 ± 0.5
CP(C)C1=CC1.[SiH4] → CP(C)C1=C([SiH3])C1.[H][H]: 70.7 ± 0.5
OCC1=CC1.[SiH4] → OCC1=C([SiH3])C1.[H][H]: 71.1 ± 0.4
FC(F)(F)OC1=CC1.[SiH4] → FC(F)(F)OC1=C([SiH3])C1.[H][H]: 69.7 ± 0.7
C1=CC1.[SiH4] → [H][H].[SiH3]C1=CC1: 72.2 ± 0.3